Computed reactions, easiest found (electronic energies, gas phase; products apart)

reaction, reaction energy, barrier (kcal/mol)
CC(C)C(C)(C)SCO >> C=O.CC(C)C(C)(C)S  18 ± 1  52 ± 1
CC(C)C(C)(C)SCO >> C.C=O.CC(=S)C(C)C  33 ± 1  83 ± 1
CC(C)C(C)(C)SCO >> CC(C)C(C)CSCO  0 ± 1  85 ± 1
CC(C)C(C)(C)SCO >> CC1CCSC1(C)C.O  -10 ± 1  93 ± 2
CCC1(/C=C/N)C=C1C >> C=C=C/C(=C/CN)CC  -12 ± 1  48 ± 1
CCC1(/C=C/N)C=C1C >> CC[C@]12[C@@H]3[C@H](N)[C@H]1[C@@]32C  11 ± 1  55 ± 1
CCC1(/C=C/N)C=C1C >> CCC1(CC=N)C=C1C  -1 ± 1  66 ± 1
C/N=C(\C)C#CN1CC1 >> C/C=N/C#C/C(C)=N/C  -22 ± 1  48 ± 2
C/N=C(\C)C#CN1CC1 >> C=CNC#C/C(C)=N/C  -18 ± 1  54 ± 1
C/N=C(\C)C#CN1CC1 >> CNC(C)=C=C1C2CN12  16 ± 1  55 ± 1
C/N=C(\C)C#CN1CC1 >> C=CN=C=C/C(C)=N/C  -32 ± 1  77 ± 2
CNC(O)ON(C)C(C)(C)N >> CN.CN(OC=O)C(C)(C)N  7 ± 1  38 ± 1
CNC(O)ON(C)C(C)(C)N >> C/N=C/ON(C)C(C)(C)N.O  12 ± 1  54 ± 1
CNC(O)ON(C)C(C)(C)N >> C=NC(C)(C)N.CNC(O)O  -18 ± 1  57 ± 1
CNC(O)ON(C)C(C)(C)N >> CON(C)C(C)(C)N.N=CO  13 ± 1  91 ± 1